Computed reactions, easiest found (gas phase, electronic energies; products apart; closed-shell steps only)

reactant: CC#COC(=O)CC
product: CC=C=O.CC=C=O
reaction energy: 6.6 ± 0.3 kcal/mol
barrier: 47.1 ± 0.3 kcal/mol

reactant: CC#COC(=O)CC
product: CC#CO.CC=C=O
reaction energy: 35.7 ± 0.3 kcal/mol
barrier: 62.8 ± 0.3 kcal/mol

* * *

reactant: C[C@H]1C(CS)=C(O)N[C@H]1N
product: C[C@H]1[C@@H](CS)C(=O)N[C@H]1N
reaction energy: -23.5 ± 0.7 kcal/mol
barrier: 30.1 ± 0.7 kcal/mol

reactant: C[C@H]1C(CS)=C(O)N[C@H]1N
product: C[C@H]1C(CS)=C([O-])[NH2+][C@H]1N
reaction energy: 14.0 ± 0.7 kcal/mol
barrier: 45.9 ± 0.7 kcal/mol

reactant: C[C@H]1C(CS)=C(O)N[C@H]1N
product: C[C@@H]1[C@H](N)[C@]1(CS)C(=N)O
reaction energy: 11.2 ± 0.7 kcal/mol
barrier: 48.8 ± 0.7 kcal/mol

reactant: C[C@H]1C(CS)=C(O)N[C@H]1N
product: C[C@@H]1[C@H](N)NC(=O)[C@H]1CS
reaction energy: -25.4 ± 0.7 kcal/mol
barrier: 54.2 ± 0.7 kcal/mol

reactant: C[C@H]1C(CS)=C(O)N[C@H]1N
product: C/C(CN)=C(\CS)C(=N)O
reaction energy: 4.4 ± 0.7 kcal/mol
barrier: 63.6 ± 0.7 kcal/mol

reactant: C[C@H]1C(CS)=C(O)N[C@H]1N
product: C[C@@H]1[C@H](N)N[C@@H](O)[C@@]12CS2
reaction energy: 1.7 ± 0.7 kcal/mol
barrier: 69.6 ± 2.1 kcal/mol

reactant: C[C@H]1C(CS)=C(O)N[C@H]1N
product: C.NC1C=C(CS)C(O)=N1
reaction energy: 5.8 ± 0.7 kcal/mol
barrier: 77.3 ± 0.7 kcal/mol

reactant: C[C@H]1C(CS)=C(O)N[C@H]1N
product: C[C@@H]1[C@H](N)N=C(O)[C@H]1CS
reaction energy: -11.2 ± 0.7 kcal/mol
barrier: 79.0 ± 0.7 kcal/mol

reactant: C[C@H]1C(CS)=C(O)N[C@H]1N
product: CC(C=N)/C(CS)=C(\N)O
reaction energy: 8.7 ± 0.7 kcal/mol
barrier: 79.8 ± 0.7 kcal/mol

* * *

reactant: C=NOC(N)F
product: C=NOC=N.F
reaction energy: 13.2 ± 0.4 kcal/mol
barrier: 40.5 ± 0.4 kcal/mol

reactant: C=NOC(N)F
product: C=NO.N=CF
reaction energy: 18.1 ± 0.4 kcal/mol
barrier: 56.0 ± 0.4 kcal/mol

reactant: C=NOC(N)F
product: CN=O.N=CF
reaction energy: 30.9 ± 0.4 kcal/mol
barrier: 58.2 ± 0.5 kcal/mol

reactant: C=NOC(N)F
product: C#N.NC(O)F
reaction energy: -27.4 ± 0.4 kcal/mol
barrier: 58.7 ± 0.5 kcal/mol

reactant: C=NOC(N)F
product: FC1NCNO1
reaction energy: -0.5 ± 0.4 kcal/mol
barrier: 63.8 ± 0.5 kcal/mol

reactant: C=NOC(N)F
product: C=NF.NC=O
reaction energy: 13.5 ± 0.4 kcal/mol
barrier: 69.7 ± 0.4 kcal/mol

* * *

reactant: CCNCC#COCC(C)C
product: C=C(C)C.CCNCC=C=O
reaction energy: -16.0 ± 0.8 kcal/mol
barrier: 33.9 ± 0.8 kcal/mol

reactant: CCNCC#COCC(C)C
product: CCNCC(=C=O)CC(C)C
reaction energy: -37.9 ± 0.8 kcal/mol
barrier: 64.9 ± 0.8 kcal/mol

* * *

reactant: O=C1OCOC(CS)=C1F
product: C=O.O=C=C(F)C(=O)CS
reaction energy: 44.5 ± 0.7 kcal/mol
barrier: 46.2 ± 0.7 kcal/mol

reactant: O=C1OCOC(CS)=C1F
product: OC1=C(F)C2(CS2)OCO1
reaction energy: 20.8 ± 0.7 kcal/mol
barrier: 55.1 ± 0.7 kcal/mol

reactant: O=C1OCOC(CS)=C1F
product: O=C1OCO[C@]2(CS2)[C@@H]1F
reaction energy: 3.8 ± 0.8 kcal/mol
barrier: 58.5 ± 0.7 kcal/mol

reactant: O=C1OCOC(CS)=C1F
product: O=C=C(F)C(CS)OC=O
reaction energy: 19.4 ± 0.7 kcal/mol
barrier: 76.5 ± 0.7 kcal/mol

* * *

reactant: OC[C@]12C[C@H]1[C@H]2O
product: O=CC1(CO)CC1
reaction energy: -31.6 ± 0.3 kcal/mol
barrier: 43.7 ± 0.3 kcal/mol